Calculated start, saddle point and product (gas phase, no zero-point energy; machine-learned potential, ±0.03 eV)

CC(O)=C=C1CCN1N → CC(=O)C#CCCNN

Start (Å)
C 2.273 1.906 -0.275
C 0.952 1.741 0.401
O 0.593 2.896 1.057
C 0.211 0.657 0.394
C -0.544 -0.411 0.427
C -0.587 -1.726 1.188
C -1.327 -2.267 -0.058
N -1.549 -0.863 -0.463
N -1.521 -0.522 -1.826
H 2.220 2.719 -0.999
H 3.033 2.167 0.460
H 2.559 0.989 -0.781
H -0.263 2.745 1.467
H -1.205 -1.685 2.081
H 0.377 -2.168 1.415
H -2.240 -2.838 0.085
H -0.655 -2.785 -0.745
H -2.154 0.254 -1.968
H -0.586 -0.194 -2.061

Saddle point (Å), 1.48 eV above the start
C 1.764 2.540 -0.200
C 0.799 1.504 0.269
O -0.449 1.835 0.362
C 1.194 0.223 0.687
C 0.362 -0.767 0.435
C -0.158 -2.062 1.007
C -1.538 -1.676 0.423
N -0.963 -0.474 -0.254
N -1.061 -0.463 -1.678
H 1.319 3.143 -0.989
H 2.012 3.201 0.631
H 2.684 2.068 -0.538
H -1.001 0.714 0.170
H -0.090 -2.136 2.089
H 0.258 -2.962 0.556
H -2.289 -1.397 1.155
H -1.953 -2.358 -0.312
H -1.110 0.510 -1.960
H -0.192 -0.830 -2.054

Product (Å), -0.35 eV from the start
C 3.434 1.583 -0.319
C 2.132 1.997 0.314
O 1.882 3.151 0.588
C 1.199 0.923 0.608
C 0.458 -0.005 0.826
C -0.446 -1.120 1.096
C -1.341 -1.446 -0.096
N -2.215 -0.323 -0.383
N -3.119 -0.679 -1.429
H 3.918 2.450 -0.752
H 4.072 1.162 0.455
H 3.269 0.811 -1.066
H -2.725 -0.074 0.460
H -1.066 -0.875 1.962
H 0.133 -2.004 1.363
H -1.902 -2.364 0.124
H -0.752 -1.630 -0.993
H -3.956 -1.115 -1.059
H -3.385 0.173 -1.899

Bond lengths, start to saddle to product (Å; atoms in order): O3-H13 0.96, 1.26, 5.63; C5-N8 1.42, 1.52, 2.95; N8-H13 4.29, 1.26, 1.01